Calculated start, saddle point and product (gas phase, no zero-point energy; ±0.02 eV)

C=C(CO/C=C\C#N)SC → C=C(CC(C#N)C=O)SC ([3,3] sigmatropic shift)

Reactant (Å):
C -0.4 0.2 -2.6
C -0.9 0.1 -1.4
C -0.7 -1.2 -0.6
O 0.2 -1.0 0.5
C 1.4 -0.8 0.2
C 2.3 -0.3 1.1
S -2.0 1.3 -0.7
C -1.5 1.3 1.0
C 1.9 -0.0 2.4
N 1.6 0.3 3.5
H -0.6 1.2 -3.2
H 0.1 -0.6 -3.1
H -0.3 -2.0 -1.3
H -1.6 -1.6 -0.2
H 1.8 -1.0 -0.8
H 3.3 -0.2 0.8
H -1.7 0.4 1.5
H -2.2 2.1 1.5
H -0.5 1.6 1.2

Transition state (Å), 1.43 eV above it:
C 0.3 0.5 -1.7
C -0.8 0.1 -1.0
C -1.0 -1.2 -0.7
O 0.4 -1.6 0.6
C 1.5 -1.3 0.0
C 2.0 -0.0 -0.1
S -1.8 1.4 -0.2
C -1.8 0.8 1.6
C 1.6 1.0 0.8
N 1.4 1.9 1.6
H 0.6 1.5 -1.8
H 0.8 -0.2 -2.4
H -0.6 -1.9 -1.4
H -1.9 -1.6 -0.2
H 2.0 -2.1 -0.6
H 2.9 0.1 -0.6
H -1.9 -0.2 1.6
H -2.7 1.3 2.0
H -0.9 1.2 2.1

Product (Å), at -0.41 eV:
C 0.7 0.4 -1.4
C -0.7 -0.0 -1.0
C -1.2 -1.2 -1.2
O 1.5 -1.3 1.5
C 1.7 -1.1 0.4
C 1.7 0.3 -0.2
S -1.7 1.3 -0.2
C -2.0 0.5 1.4
C 1.4 1.3 0.8
N 1.3 2.1 1.7
H 0.7 1.4 -1.8
H 1.0 -0.3 -2.1
H -0.6 -2.0 -1.6
H -2.2 -1.5 -0.9
H 2.0 -1.8 -0.4
H 2.7 0.6 -0.6
H -2.6 -0.4 1.3
H -2.6 1.3 2.0
H -1.0 0.4 1.9

Changing bonds at start, saddle and product (Å; atoms numbered as listed): C3-O4 1.43, 1.99, 3.83; C1-C6 4.66, 2.33, 1.55


C/C=C1/CC2=C1C(C)OCC2 → C=C1CCOC(C)C1=C=CC (ring opening)

Reactant (Å):
C 0.1 -2.6 -1.8
C 0.8 -1.3 -2.1
C 0.7 -0.2 -1.3
C 1.5 1.1 -1.3
C 0.8 1.3 0.0
C 0.1 0.2 0.0
C -0.8 -0.3 1.1
C -2.2 -0.6 0.6
O -1.0 0.8 2.0
C 0.2 1.5 2.3
C 0.8 2.3 1.2
H 0.8 -3.4 -1.8
H -0.7 -2.8 -2.6
H -0.4 -2.6 -0.9
H 1.4 -1.2 -3.0
H 1.2 1.8 -2.1
H 2.6 1.1 -1.3
H -0.4 -1.1 1.6
H -2.6 0.2 0.0
H -2.1 -1.5 -0.1
H -2.8 -0.9 1.4
H -0.1 2.1 3.2
H 0.9 0.8 2.7
H 1.8 2.7 1.4
H 0.1 3.2 1.0

Transition state (Å), 1.71 eV above it:
C 0.8 -2.9 -1.2
C 0.8 -1.5 -1.9
C 0.4 -0.4 -1.3
C 1.3 1.6 -1.3
C 0.7 1.4 -0.1
C -0.0 0.2 -0.2
C -1.1 -0.1 0.8
C -2.5 -0.2 0.2
O -1.2 1.0 1.8
C 0.1 1.3 2.3
C 0.9 2.1 1.2
H 1.8 -3.3 -1.3
H 0.2 -3.6 -1.7
H 0.5 -2.8 -0.2
H 1.1 -1.5 -2.9
H 0.7 1.7 -2.2
H 2.3 2.0 -1.4
H -0.9 -1.0 1.4
H -2.8 0.7 -0.3
H -2.5 -1.1 -0.5
H -3.2 -0.5 0.9
H -0.1 1.9 3.2
H 0.6 0.4 2.6
H 1.9 2.2 1.5
H 0.5 3.1 1.1

Product (Å), at +0.26 eV:
C 1.2 -3.1 -1.4
C 0.5 -1.9 -1.8
C 0.2 -0.9 -1.0
C 1.6 1.7 -1.0
C 0.8 1.3 -0.0
C -0.1 0.1 -0.1
C -1.3 0.1 0.7
C -2.6 0.1 -0.1
O -1.4 1.2 1.6
C -0.1 1.3 2.3
C 0.8 2.0 1.3
H 2.2 -3.2 -2.0
H 0.7 -4.0 -1.6
H 1.5 -3.1 -0.3
H 0.1 -1.8 -2.8
H 1.6 1.2 -2.0
H 2.3 2.5 -0.9
H -1.3 -0.9 1.3
H -2.6 1.0 -0.7
H -2.6 -0.8 -0.7
H -3.4 0.1 0.6
H -0.3 2.0 3.2
H 0.3 0.4 2.6
H 1.8 2.0 1.7
H 0.5 3.0 1.2

Bond lengths, start to saddle to product (Å; atoms in order): C3-C4 1.54, 2.18, 2.93